Lowest calculated barriers found (gas phase, no zero-point energy; reactants and products apart; closed-shell steps only)

# Cl[C@@]12N=C[C@@H]1CCO2

| product | reaction energy (kcal/mol) | barrier (kcal/mol) | kind |
|---|---|---|---|
| O=CCC1CN=C1Cl | -0.3 ± 0.6 | 52.1 ± 0.6 |  |
| ClC1=NC=CCCO1 | -9.8 ± 0.6 | 60.2 ± 2.1 | ring opening |
| Cl[C@@H]1N=C2OCC[C@H]21 | 9.2 ± 0.6 | 61.2 ± 0.6 | [1,3] shift of a group |
| [C-]#[N+]C1(Cl)CCCO1 | -1.8 ± 0.6 | 74.6 ± 0.6 |  |
| C=C[C@H]1C=N[C@]1(O)Cl | 8.1 ± 0.6 | 81.4 ± 0.6 |  |


# C[C@@H]1N[C@]1(O)OC(C)(C)S

| product | reaction energy (kcal/mol) | barrier (kcal/mol) | kind |
|---|---|---|---|
| CC(C)=S.CC1NC1(O)O | 10.9 ± 0.7 | 41.4 ± 0.7 |  |
| CC(N)C(=O)OC(C)(C)S | -34.5 ± 0.7 | 42.3 ± 0.7 |  |
| CCNC(=O)OC(C)(C)S | -42.1 ± 0.7 | 51.6 ± 0.7 |  |
| C[C-](C)[SH+]OC1(O)NC1C | 41.3 ± 0.7 | 58.8 ± 0.7 | [1,2] shift of a group |
| CC1N=C1OC(C)(C)S.O | 18.4 ± 0.7 | 62.4 ± 0.7 | loss of water |
| C=CC(N)(O)OC(C)(C)S | -11.3 ± 0.7 | 64.6 ± 0.7 |  |


# CC(C)(O)C=S.N[Si]1(CS)CN1

| product | reaction energy (kcal/mol) | barrier (kcal/mol) | kind |
|---|---|---|---|
| CN[Si@@](N)(CS)C[C@@](C)(O)C=S | -44.8 ± 0.8 | 49.7 ± 0.8 |  |


# CO/C(C(=O)Cl)=C(/C)N(C)C

| product | reaction energy (kcal/mol) | barrier (kcal/mol) | kind |
|---|---|---|---|
| COC(=C=O)C(C)(Cl)N(C)C | 17.3 ± 0.8 | 31.3 ± 0.8 | [1,3] shift of a group |
| C=C(/C(OC)=C(\O)Cl)N(C)C | 16.8 ± 0.8 | 31.3 ± 0.8 | [1,5] hydrogen shift |
| CO/C(=C(/O)Cl)C1(C)CN1C | 28.8 ± 0.8 | 69.8 ± 0.8 |  |
| C/N=C(\C)C(C)(OC)C(=O)Cl | -8.8 ± 0.8 | 71.8 ± 2.1 | [1,3] shift of a group |
| C=[N+](C)C(C)/C(OC)=C(\[O-])Cl | 31.7 ± 0.8 | 79.7 ± 0.8 | [1,3] hydrogen shift |


# C#CCC1OCNO1

| product | reaction energy (kcal/mol) | barrier (kcal/mol) | kind |
|---|---|---|---|
| C=C=CNCOC=O | -44.2 ± 0.6 | 62.1 ± 2.1 |  |


# N=C(O)CCc1ccccc1

| product | reaction energy (kcal/mol) | barrier (kcal/mol) | kind |
|---|---|---|---|
| NC(=O)CCc1ccccc1 | -12.3 ± 0.8 | 34.3 ± 0.8 | [1,3] hydrogen shift |
| N#CCCc1ccccc1.O | 8.4 ± 0.8 | 64.4 ± 0.8 | loss of water |
| CCc1ccccc1.N=C=O | 4.6 ± 0.8 | 84.2 ± 0.8 | loss of isocyanic acid |
| N=C=CCc1ccccc1.O | 35.9 ± 0.8 | 88.4 ± 0.8 | loss of water |
| CCc1ccccc1.N#CO | 29.3 ± 0.8 | 107.6 ± 0.8 |  |


# O=C1SCSC1O

| product | reaction energy (kcal/mol) | barrier (kcal/mol) | kind |
|---|---|---|---|
| O[C@@]12O[C@@H]1SCS2 | 25.2 ± 0.5 | 48.9 ± 0.5 |  |
| O=CC(=O)SCS | 12.4 ± 0.5 | 54.7 ± 0.5 |  |
| O=CSCS[C]O | 49.2 ± 0.5 | 58.8 ± 0.5 |  |
| O=C=C(O)SCS | 33.0 ± 0.5 | 72.6 ± 0.6 |  |
| OC1=C(O)SCS1 | 20.1 ± 0.5 | 75.3 ± 0.5 | [1,3] hydrogen shift |
| O=CC(O)SC=S | 19.2 ± 0.5 | 76.6 ± 0.6 |  |
| [O+]#CC(O)SC[S-] | 75.4 ± 2.1 | 77.1 ± 2.1 | ring opening |


# CCNC1(C)CON1

| product | reaction energy (kcal/mol) | barrier (kcal/mol) | kind |
|---|---|---|---|
| CC/N=C(\C)CON | -8.1 ± 0.6 | 42.0 ± 0.6 |  |
| CCN/C(C)=C\ON | -4.8 ± 0.6 | 54.0 ± 0.6 |  |
| CC1=NOC1.CCN | 9.9 ± 0.6 | 55.5 ± 0.6 |  |